Lowest calculated barriers found (electronic energies, gas phase; reactants and products apart; closed-shell steps only; from a machine-learned potential)

C[SiH2]/C(N)=C/[SiH3]
→ C#C[SiH2]C.N[SiH3]: barrier 231 ± 2 kJ/mol, ΔE 65 ± 2 kJ/mol
→ C[SiH2]C(=N)C[SiH3]: barrier 244 ± 2 kJ/mol, ΔE 8 ± 2 kJ/mol  ([1,3] hydrogen shift)
→ C[SiH2]C1(N)C[SiH2]1: barrier 260 ± 2 kJ/mol, ΔE 67 ± 2 kJ/mol
→ C/[SiH]=C(/[NH3+])[CH-][SiH3]: barrier 291 ± 2 kJ/mol, ΔE 247 ± 2 kJ/mol  ([1,3] hydrogen shift)
→ C[SiH]1C(N)=C1[SiH3].[H][H]: barrier 353 ± 2 kJ/mol, ΔE 161 ± 2 kJ/mol  (loss of hydrogen)
→ C=[SiH2].N/C=C\[SiH3]: barrier 390 ± 2 kJ/mol, ΔE 218 ± 2 kJ/mol

CC(=O)CC(CN)CO
→ C[C@]1(O)C[C@H](CN)CO1: barrier 159 ± 3 kJ/mol, ΔE -16 ± 3 kJ/mol
→ C=C(O)CC(CN)CO: barrier 309 ± 3 kJ/mol, ΔE 48 ± 3 kJ/mol  ([1,3] hydrogen shift)
→ C=C(CO)CC(C)=O.N: barrier 309 ± 3 kJ/mol, ΔE 58 ± 3 kJ/mol  (loss of ammonia)
→ C.NCC1COC(=O)C1: barrier 310 ± 3 kJ/mol, ΔE -21 ± 3 kJ/mol  (loss of methane)
→ CC(=O)NCC(C)CO: barrier 325 ± 3 kJ/mol, ΔE -59 ± 3 kJ/mol
→ C=O.CC(=O)CCCN: barrier 393 ± 3 kJ/mol, ΔE 83 ± 3 kJ/mol  (loss of formaldehyde)
→ C=N.CC(=O)CCCO: barrier 445 ± 3 kJ/mol, ΔE 95 ± 3 kJ/mol

COCC(C)CO
→ C=C(C)COC.O: barrier 302 ± 1 kJ/mol, ΔE 45 ± 1 kJ/mol  (loss of water)
→ C=O.CC(C)CO: barrier 373 ± 8 kJ/mol, ΔE 38 ± 1 kJ/mol  (loss of formaldehyde)
→ C=O.CCCOC: barrier 391 ± 1 kJ/mol, ΔE 82 ± 1 kJ/mol  (loss of formaldehyde)
→ COCC(C)(C)O: barrier 404 ± 1 kJ/mol, ΔE -30 ± 1 kJ/mol

CC[SiH](C)Cl.N=NC1=NC1=O
→ CC[Si@](C)(Cl)[C@@H](N=N)N=C=O: barrier 37 ± 3 kJ/mol, ΔE -302 ± 3 kJ/mol
→ CC[Si](C)(Cl)[NH2+]/N=C1N=C\1[O-]: barrier 90 ± 3 kJ/mol, ΔE -200 ± 3 kJ/mol  (addition)
→ CC[Si](C)(Cl)[NH2+]/N=C1N=C/1[O-]: barrier 98 ± 3 kJ/mol, ΔE -178 ± 3 kJ/mol  (addition)
→ CC[Si](C)(Cl)N/N=C1\NC1=O: barrier 131 ± 3 kJ/mol, ΔE -216 ± 3 kJ/mol  (addition)

FC1(Cl)NN=NO1
→ O=C(F)Cl.[N-]=[N+]=N: barrier 55 ± 2 kJ/mol, ΔE -59 ± 2 kJ/mol  (retro-[3+2] cycloaddition)
→ Cl.Fc1nnno1: barrier 150 ± 2 kJ/mol, ΔE 24 ± 2 kJ/mol  (loss of hydrogen chloride)

BrCC1(Br)OCCCO1
→ Br.BrC=C1OCCCO1: barrier 134 ± 3 kJ/mol, ΔE 123 ± 3 kJ/mol  (loss of hydrogen bromide)
→ O=C(CBr)OCCCBr: barrier 215 ± 3 kJ/mol, ΔE -41 ± 3 kJ/mol
→ BrC1(Br)COCCCO1: barrier 289 ± 3 kJ/mol, ΔE 68 ± 3 kJ/mol
→ C=CCOC(O)(Br)CBr: barrier 326 ± 3 kJ/mol, ΔE 61 ± 3 kJ/mol
→ OCCCO/C(Br)=C\Br: barrier 333 ± 3 kJ/mol, ΔE 109 ± 3 kJ/mol

CNC1=C[C@]2(C[C@H]2C)[C@H]1OC
→ CNC(=C\OC)/C=C1/CC1C: barrier 148 ± 3 kJ/mol, ΔE 10 ± 3 kJ/mol  (ring opening)
→ C=O.CNC1=C[C@]2(C1)C[C@H]2C: barrier 223 ± 3 kJ/mol, ΔE 49 ± 3 kJ/mol  (loss of formaldehyde)
→ C=CCC1=C[C@@H](NC)[C@@H]1OC: barrier 232 ± 3 kJ/mol, ΔE 0 ± 3 kJ/mol
→ C=CC[C@H]1C=C(NC)[C@@H]1OC: barrier 286 ± 9 kJ/mol, ΔE -26 ± 3 kJ/mol

C#CC1N=C(C)N1C
→ C#C/C=N/C(C)=N/C: barrier 101 ± 2 kJ/mol, ΔE -34 ± 2 kJ/mol  (ring opening)
→ C=C=C/N=C(/C)N=C: barrier 159 ± 2 kJ/mol, ΔE -36 ± 2 kJ/mol
→ C#C/C=N\C(C)=N/C: barrier 192 ± 2 kJ/mol, ΔE -38 ± 2 kJ/mol  (ring opening)
→ C=C1C2N(C)C(=C)N12: barrier 270 ± 2 kJ/mol, ΔE 82 ± 2 kJ/mol
→ CC1=NC=C=CN1C: barrier 290 ± 2 kJ/mol, ΔE -52 ± 3 kJ/mol  ([1,3] shift of a group)
→ C#CC1NC(=C)N1C: barrier 325 ± 2 kJ/mol, ΔE 36 ± 2 kJ/mol  ([1,3] hydrogen shift)
→ C#CC1[N-]C(=C)[NH+]1C: barrier 339 ± 2 kJ/mol, ΔE 180 ± 2 kJ/mol  ([1,3] hydrogen shift)